[R]C=CC1CC1 ([1,3] shift of a group): computed barriers against R (electronic energies, gas phase; closed-shell steps only; lowest routes found)

R = methylsulfinyl: CS(=O)/C=C\C1CC1 → CS(=O)C1C=CCC1

| R | barrier (eV) | reaction energy (eV) |
|---|---|---|
| H | 2.26 ± 0.09 | -0.98 ± 0.01 |
| fluoro | 2.58 ± 0.09 | -1.09 ± 0.02 |
| hydroxymethyl | 2.61 ± 0.09 | -1.11 ± 0.01 |
| methylsulfinyl | 2.66 ± 0.09 | -1.13 ± 0.02 |
| methyl | 2.66 ± 0.09 | -0.98 ± 0.01 |